[1,5] hydrogen shift: 4 computed examples (electronic energies, gas phase; closed-shell steps only; machine-learned potential, ±3 kJ/mol)

(reaction energy, barrier; kJ/mol)
CC1=NC=C=CC(C)(C)O1 | C=C1N=CC=CC(C)(C)O1 | -92 | 249
CC1=CC(NN)N=N1 | Cc1cc(NN)[nH]n1 | -114 | 117
C=C1C=CC(=[N+](C)C)C=C1 | C=C1C=CC([N+](=C)C)=CC1 | +115 | 411
C=C(C)C1=CN=CC1 | C=C(C)C1=CCN=C1 | -3 | 122